Loss of hydrogen sulfide: 12 computed examples (electronic energies, gas phase; products apart; closed-shell steps only; from a machine-learned potential, ±0.03 eV)

(barrier, reaction energy; eV)
CCCCOC(N)S → CCCCOC=N.S: 1.66, 0.27
CC1=C(O)CCC1S → CC1=CCC=C1O.S: 1.95, 0.79
NC1=CNC[C@H](N)[C@@H]1S → NC1=CC(N)CN=C1.S: 1.99, 0.69
C[C@](O)(S)C[C@H](O)Br → CC(=O)CC(O)Br.S: 2.02, 0.22
C[Si@](S)(Cl)[C@@]1(S)C[C@H](N)C1 → C[Si@](S)(Cl)C1=C[C@H](N)C1.S: 2.84, 1.07
C[C@H]1NNC[C@@](C)(S)[C@@H]1O → CC1=CNN[C@H](C)[C@H]1O.S: 3.07, 0.79
COCC[C@H](CF)[C@H](C)S → C=CC(CF)CCOC.S: 3.08, 0.95
COCC[C@H](CF)[C@H](C)S → C/C=C(/CF)CCOC.S: 3.08, 0.83
C[C@H]1NNC[C@@](C)(S)[C@@H]1O → C=C1CNN[C@H](C)[C@H]1O.S: 3.09, 1.00
O/N=C(/F)CCS → C=C/C(F)=N\O.S: 3.19, 0.82
CC#CCC(CS)NCN → C=C(CC#CC)NCN.S: 3.49, 0.60
CC/C=C(\S)CCC → CCC=C=CCC.S: 3.52, 1.45